Computed reactions, easiest found (gas phase, no zero-point energy; machine-learned potential, ±0.8 kcal/mol)

Start: FC(F)(F)O[SiH2][Cl+][Al-]([Cl])([Cl])[Cl]
  F[SiH2]OC(F)(F)[Cl+][Al-]([Cl])([Cl])[Cl]   Ea = 21 kcal/mol, reaction energy -5 kcal/mol
  FC(F)(F)O[SiH](Cl)[Cl+][AlH-]([Cl])[Cl]   Ea = 38 kcal/mol, reaction energy 15 kcal/mol